Calculated relative energies of isomers, kJ/mol (gas phase, electronic energies; best shapes found)

| isomer | energy |
|---|---|
| C/C=C\c1ccc(F)cc1 | 0 |
| C=C/C=C1/C=CC(F)=CC1 | 114 ± 3 |
| C=C/C=C1\C=CC(F)=CC1 | 121 ± 3 |

| isomer | energy |
|---|---|
| CC(=O)/C=C\C=C/C[SiH3] | 0 |
| CC(=O)C/C=C\C=C/[SiH3] | 12 ± 3 |
| C\C(O)=C/C=C\C=C/[SiH3] | 32 ± 3 |
| CC(=O)C[C@@H]1C=C[C@H]1[SiH3] | 52 ± 3 |
| C=C(O)C/C=C\C=C/[SiH3] | 59 ± 3 |
| CC(=O)CC/C=C\C=[SiH2] | 79 ± 3 |

| isomer | energy |
|---|---|
| C=CC(C)O | 0 |
| C/C=C/CO | 5 ± 1 |
| C[C@@H]1C[C@H]1O | 35 ± 1 |
| CCC1CO1 | 49 ± 1 |

| isomer | energy |
|---|---|
| O=C(C=S)NO | 0 |
| O=[NH+]/C(O)=C/[S-] | 38 ± 2 |
| O=C1NOC1S | 48 ± 2 |
| NOC1SC1=O | 79 ± 2 |
| OC1=NOC1S | 81 ± 2 |
| O=C(C=[SH+])N[O-] | 107 ± 9 |

| isomer | energy |
|---|---|
| O=C1C[C@@H]2C[C@H]1CSC=C2F | 0 |
| OC1=C[C@@H]2C[C@H]1CSC=C2F | 43 ± 3 |
| C=C1O[C@H]2SC[C@@H]1CC=C2F | 82 ± 3 |
| OC1=C2CSC=C(F)C(C1)C2 | 84 ± 3 |
| O=C=CC1CCCSC=C1F | 93 ± 3 |

| isomer | energy |
|---|---|
| COC1=C[C@@](C)(S)[C@H](O)C1 | 0 |
| COC(CC=O)CC(C)=S | 42 ± 3 |
| CO[C@@H]1C=CO[C@@H]1[C@@H](C)S | 48 ± 3 |
| CO[C@@H]1CCO[C@@H]1C(C)=S | 48 ± 3 |
| COC(/C=C(/C)S)CC=O | 50 ± 3 |
| CO[C@@H]1CCO[C@H]1C(C)=S | 54 ± 3 |